Calculated reactions and barriers (gas phase, no zero-point energy; relative to separate molecules; products apart, ions in contact; closed-shell steps only)

reactant: C=NO[C@@H]1N(Cl)C[C@@H:2]([NH2:3])[O:1]1
product: C=NOC(N(Cl)C[CH:2]=[NH:3])[OH:1]
bonds: broken O1-C2, N3-H4; formed O1-H4
barrier: 200 ± 3 kJ/mol
reaction energy: 44 ± 3 kJ/mol

reactant: C=NO[C@H:1]1O[C@H](N)C[N:2]1[Cl:3]
product: C=NO[C:1]1=[NH+:2]CC(N)O1.[Cl-:3]
bonds: broken C1-H4, N2-Cl3; formed N2-H4
barrier: 219 ± 3 kJ/mol
reaction energy: -98 ± 3 kJ/mol

reactant: N[C@@H]1CN(Cl)[C@@H]([O:3][N:2]=[CH2:1])O1
product: N[C@@H]1CN(Cl)[C@@H]([OH:3])O1.[CH:1]#[N:2]
bonds: broken C1-H4, N2-O3; formed O3-H4
barrier: 240 ± 3 kJ/mol
reaction energy: -119 ± 3 kJ/mol

reactant: C=NO[C@@H]1N(Cl)[CH2:3][C@@H:2](N)[O:1]1
product: C=NOC(N(Cl)/[CH:3]=[CH:2]/N)[OH:1]
bonds: broken O1-C2, C3-H4; formed O1-H4
barrier: 244 ± 3 kJ/mol
reaction energy: 50 ± 3 kJ/mol

reactant: C=NO[C@H]1O[C@H](N)[CH2:1][N:2]1[Cl:3]
product: C=NO[C@H]1O[C@H](N)[CH:1]=[N:2]1.[ClH:3]
bonds: broken C1-H4, N2-Cl3; formed Cl3-H4
barrier: 285 ± 3 kJ/mol
reaction energy: -64 ± 3 kJ/mol

reactant: C/[CH:1]=[CH:2]/C(N)F.OC/[C:4](F)=C/[NH2:3]
product: C[CH2:1][C@H:2]([C@H](N)F)[C@@:4](F)(C=[NH:3])CO
bonds: broken N3-H5; formed C1-H5, C2-C4
barrier: 136 ± 4 kJ/mol
reaction energy: -91 ± 4 kJ/mol

reactant: CC(C)C(=O)C(=O)C[P:1]([F:2])[SH:3]
product: CC(C)C(=O)C(=O)C[P:1]=[S:3].[FH:2]
bonds: broken P1-F2, S3-H4; formed F2-H4
barrier: 148 ± 3 kJ/mol
reaction energy: 127 ± 3 kJ/mol

reactant: CC(C)C(=O)C(=[O:1])[CH2:2][P:3](F)S
product: CC(C)C(=O)C([O:1][P:3](F)S)=[CH2:2]
bonds: broken C2-P3; formed O1-P3
barrier: 170 ± 4 kJ/mol
reaction energy: -14 ± 3 kJ/mol

reactant: CC(C)C(=O)C(=O)[CH2:1][P:2](F)[SH:3]
product: CC(C)C(=O)C(=O)[CH3:1].F[P:2]=[S:3]
bonds: broken C1-P2, S3-H4; formed C1-H4
barrier: 241 ± 3 kJ/mol
reaction energy: 32 ± 3 kJ/mol

reactant: CC(C)[C:1](=O)[C:2](=O)[CH2:3][P:4](F)[SH:5]
product: CC(C)[CH:1]=O.F[P:4]=[S:5].O=[C:2]=[CH2:3]
bonds: broken C1-C2, C3-P4, S5-H6; formed C1-H6
barrier: 260 ± 3 kJ/mol
reaction energy: 158 ± 3 kJ/mol

reactant: C[CH:1](C)C(C(=O)CP(F)S)=[O:2]
product: C[C:1](C)=C(C(=O)CP(F)S)[OH:2]
bonds: broken C1-H3; formed O2-H3
barrier: 320 ± 3 kJ/mol
reaction energy: 20 ± 3 kJ/mol

reactant: C[CH:1]1N=NC=[CH:2]1
product: C[C:1]1=NN=C[CH2:2]1
bonds: broken C1-H3; formed C2-H3
barrier: 101 ± 2 kJ/mol
reaction energy: -34 ± 2 kJ/mol

reactant: C[CH:1]1C=CN=[N:2]1
product: C[c:1]1ccn[nH:2]1
bonds: broken C1-H3; formed N2-H3
barrier: 108 ± 2 kJ/mol
reaction energy: -119 ± 2 kJ/mol

reactant: C1=[CH:3][CH:2]([CH3:1])N=N1
product: C1=NN=[CH:2][CH:3]1[CH3:1]
bonds: broken C1-C2; formed C1-C3
barrier: 171 ± 2 kJ/mol
reaction energy: -11 ± 2 kJ/mol

reactant: C1=C[CH:2]([CH3:1])[N:3]=N1
product: c1c[cH:2][n:3]([CH3:1])n1
bonds: broken C1-C2; formed C1-N3
barrier: 180 ± 2 kJ/mol
reaction energy: -95 ± 2 kJ/mol

reactant: O=C=C[CH:1]1N[NH:2]1
product: O=C=C/[CH:1]=[NH+]/[NH-:2]
bonds: broken C1-N2
barrier: 167 ± 2 kJ/mol
reaction energy: 26 ± 2 kJ/mol

reactant: O=[C:1]=C[CH:2]1N[NH:3]1
product: O=[c:1]1c[cH:2][nH][nH:3]1
bonds: broken C2-N3; formed C1-N3
barrier: 198 ± 2 kJ/mol
reaction energy: -194 ± 2 kJ/mol

reactant: O=[C:1]=CC1N[NH:2]1
product: [O-]/[CH:1]=C/C1[NH+]=[N:2]1
bonds: broken N2-H3; formed C1-H3
barrier: 229 ± 9 kJ/mol
reaction energy: 148 ± 2 kJ/mol

reactant: O=C=[CH:1][CH:2]1N[NH:3]1
product: O=C=[C:1]=[CH:2]N[NH2:3]
bonds: broken C1-H4, C2-N3; formed N3-H4
barrier: 229 ± 2 kJ/mol
reaction energy: -33 ± 2 kJ/mol

reactant: O=[C:1]=C[CH:2]1NN1
product: O=[CH:1]C=[C:2]1NN1
bonds: broken C2-H3; formed C1-H3
barrier: 292 ± 2 kJ/mol
reaction energy: 19 ± 2 kJ/mol

reactant: C(C1N[NH:3]1)=[C:2]=[O:1]
product: C1=[C:2]([OH:1])[N:3]2NC12
bonds: broken N3-H4; formed O1-H4, C2-N3
barrier: 323 ± 2 kJ/mol
reaction energy: 100 ± 2 kJ/mol

reactant: CC(=O)C(C#C[CH2:1]C)[NH2:2]
product: CC(=O)C([C-]=C=[CH:1]C)[NH3+:2]
bonds: broken C1-H3; formed N2-H3
barrier: 235 ± 3 kJ/mol
reaction energy: 209 ± 3 kJ/mol

reactant: CC[C:1]#[C:2][CH:3](N)C(C)=[O:4]
product: CC[c:1]1[cH:2][c:3](N)c(C)[o:4]1
bonds: broken C3-H5; formed C1-O4, C2-H5
barrier: 240 ± 3 kJ/mol
reaction energy: -130 ± 3 kJ/mol

reactant: CC[C:1]#C[CH:2](N)[C:3](C)=[O:4]
product: CC[C:1]1=C=[C:2](N)[CH:3](C)[O:4]1
bonds: broken C2-H5; formed C1-O4, C3-H5
barrier: 242 ± 3 kJ/mol
reaction energy: 64 ± 3 kJ/mol

reactant: CC[C:1]#C[CH:2](N)[C:3](=O)[CH3:4]
product: CC[CH:1]=C=[CH:2]N.O=[C:3]=[CH2:4]
bonds: broken C2-C3, C4-H5; formed C1-H5
barrier: 285 ± 3 kJ/mol
reaction energy: 115 ± 3 kJ/mol

reactant: C/C(=N/[SiH2:3]C)C(=[CH2:1])[NH2:2]
product: CC1=C([CH3:1])[NH2+:2][SiH:3](C)[N-]1
bonds: broken Si3-H4; formed C1-H4, N2-Si3
barrier: 199 ± 3 kJ/mol
reaction energy: 0 ± 2 kJ/mol

reactant: C[SiH2]/[N:2]=C(/C)C(N)=[CH2:1]
product: C[SiH2][N:2]1C(C)=C(N)[CH2:1]1
bonds: formed C1-N2
barrier: 208 ± 2 kJ/mol
reaction energy: 75 ± 2 kJ/mol

reactant: C=C(N)/C([CH3:1])=[N:2]\[SiH2]C
product: C=C(N)C(=[CH2:1])[NH:2][SiH2]C
bonds: broken C1-H3; formed N2-H3
barrier: 257 ± 2 kJ/mol
reaction energy: -9 ± 2 kJ/mol

reactant: C/C(=N/[SiH2:3]C)[C:2](N)=[CH2:1]
product: CC1=N[Si@@H:3](C)[CH2:1][C@@H:2]1N
bonds: broken Si3-H4; formed C1-Si3, C2-H4
barrier: 257 ± 2 kJ/mol
reaction energy: -85 ± 2 kJ/mol

reactant: C[SiH2]/N=C(/C)C(=[CH2:1])[NH2:2]
product: C[SiH2]/N=C(/C)C([CH3:1])=[NH:2]
bonds: broken N2-H3; formed C1-H3
barrier: 279 ± 2 kJ/mol
reaction energy: -10 ± 2 kJ/mol

reactant: C/[CH:1]=[C:2](\Cl)C#N.C[B:3]1C/[C:4]1=C/Br
product: C[C@@H:1]1[C@@:2](Cl)(C#N)[B:3](C)C/[C:4]1=C/Br
bonds: broken B3-C4; formed C1-C4, C2-B3
barrier: -6 ± 4 kJ/mol
reaction energy: -268 ± 4 kJ/mol

reactant: C/C=C(\Cl)[C:1]#[N:2].CB1/C(=[CH:4]\Br)[CH2:3]1
product: C/C=C(\Cl)[C:1](=[NH:2])[CH:4](Br)C1=[CH:3]B1C
bonds: broken C3-H5; formed C1-C4, N2-H5
barrier: 106 ± 4 kJ/mol
reaction energy: -132 ± 4 kJ/mol

reactant: C/[CH:1]=[C:2](\Cl)C#N.CB1/C(=[CH:4]\Br)[CH2:3]1
product: CB1C([C@@H:4](Br)[C@H:1](C)[C@@H:2](Cl)C#N)=[CH:3]1
bonds: broken C3-H5; formed C1-C4, C2-H5
barrier: 108 ± 4 kJ/mol
reaction energy: -186 ± 4 kJ/mol

reactant: CB1C/[C:3]1=[CH:4]/Br.N#C/[C:2](Cl)=C/[CH3:1]
product: CB1C[C@@:3]1([C@:2](Cl)(C#N)C=[CH2:1])[CH2:4]Br
bonds: broken C1-H5; formed C2-C3, H5-C4
barrier: 133 ± 4 kJ/mol
reaction energy: -115 ± 4 kJ/mol